Computed reactions, easiest found (gas phase, electronic energies; reactants and products apart; closed-shell steps only; from a machine-learned potential, ±3 kJ/mol)

Start: C[C@H](O)[C@H]1C[C@@H](F)CO1
* C[C@H](O)[C@H]1CC=CO1.F, energy change 37 kJ/mol, barrier 266 kJ/mol
* C/C(O)=C/CC(F)CO, energy change 13 kJ/mol, barrier 302 kJ/mol
* C=C[C@H]1C[C@@H](F)CO1.O, energy change 70 kJ/mol, barrier 304 kJ/mol
* C/C=C1/CC(F)CO1.O, energy change 40 kJ/mol, barrier 314 kJ/mol
* C[C@H](O)/C=C/[C@@H](F)CO, energy change 47 kJ/mol, barrier 354 kJ/mol
* C.O=C[C@H]1C[C@@H](F)CO1, energy change 66 kJ/mol, barrier 388 kJ/mol
* CC=O.FC1CCOC1, energy change 71 kJ/mol, barrier 404 kJ/mol

Start: C=NC=C=C=O.NO[C@H]1C[C@H]1Br
* C=NC=C=C(O)NO[C@H]1C[C@H]1Br, energy change -46 kJ/mol, barrier 126 kJ/mol

Start: C=C=C/C=C/N.N/N=C1\O[SiH2]1
* C=C(/C=C\CN)[SiH]1O/C1=N\N, energy change -168 kJ/mol, barrier 25 kJ/mol
* C=C/C=C\[C@H](N)[Si@H]1O/C1=N\N, energy change -158 kJ/mol, barrier 52 kJ/mol

Start: C=CC(CC)(N=N)SC
* C/C=C(/CC)SC.N#N, energy change -235 kJ/mol, barrier 48 kJ/mol
* C/C=C(\CC)SC.N#N, energy change -232 kJ/mol, barrier 56 kJ/mol
* C=C[C-](CC)[SH+]C.N#N, energy change 1 kJ/mol, barrier 96 kJ/mol
* C/C=C(/CC)N=N.C=S, energy change 85 kJ/mol, barrier 178 kJ/mol
* C.C=CC(=S)CC.N#N, energy change -176 kJ/mol, barrier 239 kJ/mol
* C=C.C=C/C(=N\N)SC, energy change 68 kJ/mol, barrier 254 kJ/mol